Easiest reactions found, calculated (gas phase, no zero-point energy; relative to separate molecules; machine-learned potential, ±1 kcal/mol)

CCNN(C)S.S=C1C2=C(B2)ON1Cl
- CCNN(C)[SH+]C12[BH-]=C1C(=S)N(Cl)O2: activation energy 10.9 kcal/mol, reaction energy +7.4 kcal/mol